Calculated reactions, lowest barriers found (electronic energies, gas phase; ±0.6 kcal/mol)

{
  "reactant": "C=C/N=C(C)\\C(F)=C\\N",
  "reactions_kcal_mol": [
    {
      "product": "CC1=C(F)C(N)CC=N1",
      "barrier": 27.9,
      "reaction_energy": -15.8,
      "type": "ring closure (ring of 6)"
    }
  ]
}